Easiest reactions found, calculated (gas phase, no zero-point energy; products apart; closed-shell steps only)

Reactions of C/C(=N/O)NN
1. CC(=N)N=O.N; activation energy 48.0 ± 0.4 kcal/mol; reaction energy 6.6 ± 0.4 kcal/mol  (loss of ammonia)
2. C/C(N[O-])=[NH+]/N; activation energy 54.8 ± 0.4 kcal/mol; reaction energy 11.5 ± 0.4 kcal/mol  ([1,2] hydrogen shift)
3. CC(N=O)NN; activation energy 82.2 ± 0.4 kcal/mol; reaction energy 19.5 ± 0.4 kcal/mol  ([1,3] hydrogen shift)
Reactions of C=C(C#N)C1(C)C=CC1
1. C=C/C=C(\C)C(=C)C#N; activation energy 34.4 ± 0.6 kcal/mol; reaction energy -14.4 ± 0.6 kcal/mol  (ring opening)
2. C[C@]1(C#N)[C@@H]2C=C[C@@]21C; activation energy 59.8 ± 0.7 kcal/mol; reaction energy 16.6 ± 0.6 kcal/mol
3. C=C=C=NC1C=C(C)C1; activation energy 64.1 ± 0.6 kcal/mol; reaction energy 43.1 ± 0.6 kcal/mol  ([3,3] sigmatropic shift)
4. C[C@]12C[C@@H]3C[C@@]1(C#N)[C@@H]32; activation energy 75.3 ± 2.1 kcal/mol; reaction energy 8.4 ± 0.6 kcal/mol
5. C[C@]12C[C@@H]3CC1=C=N[C@@H]32; activation energy 101.6 ± 2.1 kcal/mol; reaction energy 75.2 ± 2.1 kcal/mol
Reactions of C=C1[C@](C)(O)CO[C@]1(O)[SiH3]
1. C=C(C(=O)[SiH3])C(C)(O)CO; activation energy 43.2 ± 0.7 kcal/mol; reaction energy 1.8 ± 0.7 kcal/mol
2. C[C@]12[SiH2][C@@]1(O)OC[C@@]2(C)O; activation energy 56.4 ± 0.7 kcal/mol; reaction energy 11.6 ± 0.7 kcal/mol
3. C[C@@]12O[C@]1([SiH3])OC[C@@]2(C)O; activation energy 66.0 ± 0.7 kcal/mol; reaction energy 3.1 ± 0.7 kcal/mol
4. C/C(=C(\O)[SiH3])C(C)(O)C=O; activation energy 72.3 ± 0.8 kcal/mol; reaction energy -2.1 ± 0.7 kcal/mol
5. C=C(C(C)=O)C(O)([SiH3])OC; activation energy 91.8 ± 0.7 kcal/mol; reaction energy 7.3 ± 0.7 kcal/mol